Calculated reactions, lowest barriers found (gas phase, electronic energies; products apart; closed-shell steps only)

COP(OC)OCC1CC1

| product | barrier (kJ/mol) | reaction energy (kJ/mol) | kind |
|---|---|---|---|
| C=CCCOP(OC)OC | 307 ± 3 | -23 ± 3 |  |
| C=C(C)COP(OC)OC | 308 ± 9 | -32 ± 3 |  |
| C/C=C/COP(OC)OC | 308 ± 9 | -27 ± 3 |  |
| C=C1CC1.COP(O)OC | 332 ± 3 | 103 ± 3 |  |
| C=O.COPOCC1CC1 | 344 ± 3 | 179 ± 3 | loss of formaldehyde |

NC(O)(Cl)CC=O

| product | barrier (kJ/mol) | reaction energy (kJ/mol) | kind |
|---|---|---|---|
| Cl.NC(=O)CC=O | 20 ± 2 | -21 ± 2 | loss of hydrogen chloride |
| Cl.N=C(O)CC=O | 85 ± 2 | 34 ± 2 | loss of hydrogen chloride |
| C=CO.NC(=O)Cl | 147 ± 2 | 31 ± 2 |  |
| [NH3+]C([O-])(Cl)CC=O | 151 ± 2 | 57 ± 2 | [1,3] hydrogen shift |
| N.O=CCC(=O)Cl | 166 ± 2 | 34 ± 2 | loss of ammonia |
| N=C(Cl)CC=O.O | 255 ± 2 | 60 ± 2 | loss of water |

CN(C)C(N)(O)CC1CCC1

| product | barrier (kJ/mol) | reaction energy (kJ/mol) | kind |
|---|---|---|---|
| CNC.N=C(O)CC1CCC1 | 219 ± 3 | 35 ± 3 | loss of dimethylamine |
| CC1CCC1.CN(C)C(N)=O | 282 ± 4 | -46 ± 3 |  |

C=C(C)CC(N)(O)C(C)C

| product | barrier (kJ/mol) | reaction energy (kJ/mol) | kind |
|---|---|---|---|
| C=C(C)CC(=O)C(C)C.N | 177 ± 3 | 27 ± 3 | loss of ammonia |
| C=C(C)C.CC(C)C(N)=O | 185 ± 3 | -15 ± 3 |  |
| C=C(C)CC(=N)C(C)C.O | 210 ± 3 | 45 ± 3 | loss of water |
| C=C(C)/C=C(\O)C(C)C.N | 280 ± 3 | 61 ± 3 | loss of ammonia |
| C=C(C)CC(O)=C(C)C.N | 330 ± 3 | 72 ± 3 | loss of ammonia |
| C=C(C)CC(N)=O.CCC | 342 ± 3 | -11 ± 3 |  |